Computed reactions, easiest found (gas phase, electronic energies; products apart)

C[C@@H]1C(=O)[C@]1(C)[SiH3]
- C=C/C(O)=C(\C)[SiH3]: barrier 172 ± 2 kJ/mol, reaction energy -55 ± 2 kJ/mol
- CC1=C(O[SiH3])C1C: barrier 179 ± 2 kJ/mol, reaction energy -2 ± 2 kJ/mol

C#CN1[C@H](F)COC[C@@H]1N
- C=C=NC(F)COCC=N: barrier 154 ± 3 kJ/mol, reaction energy +4 ± 3 kJ/mol
- C#CN1C=COCC1N.F: barrier 208 ± 3 kJ/mol, reaction energy +45 ± 3 kJ/mol
- N[C@@H]1C=C=N[C@H](F)COC1: barrier 237 ± 3 kJ/mol, reaction energy -36 ± 3 kJ/mol
- C=C=NC(N)CO/C=C/F: barrier 272 ± 9 kJ/mol, reaction energy +29 ± 3 kJ/mol

C=C(CS)O/C(CO)=N/O
- CC1(O/C(CO)=N/O)CS1: barrier 210 ± 3 kJ/mol, reaction energy -17 ± 3 kJ/mol
- CC1(CS)OC/C(=N\O)O1: barrier 219 ± 3 kJ/mol, reaction energy -84 ± 3 kJ/mol
- C=C(CS)OC(=C)N=O.O: barrier 225 ± 3 kJ/mol, reaction energy +116 ± 3 kJ/mol
- C=C=CS.O=C(CO)NO: barrier 233 ± 3 kJ/mol, reaction energy +82 ± 3 kJ/mol

C=CC(CO)OC#N
- O=C=NC/C=C\CO: barrier 80 ± 2 kJ/mol, reaction energy -95 ± 2 kJ/mol
- O=C=NC/C=C/CO: barrier 82 ± 2 kJ/mol, reaction energy -98 ± 2 kJ/mol
- C=C/C=C/O.N=C=O: barrier 126 ± 2 kJ/mol, reaction energy -65 ± 2 kJ/mol
- C=C/C=C\O.N=C=O: barrier 133 ± 2 kJ/mol, reaction energy -63 ± 2 kJ/mol
- C=C=CCO.N=C=O: barrier 186 ± 2 kJ/mol, reaction energy +13 ± 2 kJ/mol
- O=C=N[C@@H]1C[C@H]1CO: barrier 205 ± 2 kJ/mol, reaction energy -76 ± 2 kJ/mol
- C/C=C/OC#N.C=O: barrier 206 ± 2 kJ/mol, reaction energy +78 ± 2 kJ/mol
- C=CC1COC(=N)O1: barrier 230 ± 2 kJ/mol, reaction energy -85 ± 2 kJ/mol